Calculated reactions (gas phase, no zero-point energy; closed-shell steps only; machine-learned potential, ±0.02 eV)

N=COC[C@H]1C[C@H]1O
  C#N.OC[C@H]1C[C@H]1O   barrier 2.97 eV  (loss of hydrogen cyanide)
  CC(C=O)COC=N   barrier 3.14 eV
  N=COCCCC=O   barrier 3.32 eV